[1,3] hydrogen shift, calculated (gas phase, electronic energies; closed-shell steps only; from a machine-learned potential)

barrier, reaction energy in eV
NC(=O)c1ccc(N[N+](=O)[O-])o1>>NC(=O)c1ccc(/N=[N+](\[O-])O)o1  1.64 ± 0.04  0.20 ± 0.04
C=C([O-])[SiH3]>>C=C(O)[SiH2-]  1.70 ± 0.01  0.55 ± 0.01
CCc1ccc(OP(=O)(O)O)o1>>CCc1ccc(OP(=O)([O-])[OH2+])o1  2.14 ± 0.04  1.43 ± 0.04
O=C(CP(=O)(O)O)OCCl>>O=C(C=P(O)(O)O)OCCl  2.17 ± 0.03  0.75 ± 0.03
CNC(=O)N(C)CCl>>C/N=C(\[O-])[NH+](C)CCl  2.21 ± 0.02  1.46 ± 0.02
CS(=O)c1ccc(CN)o1>>[CH2-][S+](O)c1ccc(CN)o1  2.21 ± 0.03  1.25 ± 0.03
CCC1=NC(=O)C(=O)C2CN12>>C/C=C1/N=C([O-])C(=O)C2C[NH+]12  3.08 ± 0.03  1.50 ± 0.03
CC(C)COC(=O)CS>>CC(C)CO/C(O)=C/S  3.11 ± 0.03  0.90 ± 0.03
C=C(C)CC(=O)OCCC>>C=C(C)/C=C(\O)OCCC  3.14 ± 0.02  0.95 ± 0.02
O=C1CCC=C(F)O1>>OC1=CCC=C(F)O1  3.21 ± 0.03  0.80 ± 0.02